Lowest calculated barriers found (gas phase, no zero-point energy; products apart, ions in contact; from a machine-learned potential)

Reactions of C[C@@H]1SCC(C)(C)N[C@@]1(N)Cl
  CC1SCC(C)(C)NC1=[NH2+].[Cl-]   ΔE -17 ± 3 kJ/mol   Ea = 24 ± 3 kJ/mol  (dissociation)
  CCSCC(C)(C)/N=C(\N)Cl   ΔE 57 ± 3 kJ/mol   Ea = 375 ± 3 kJ/mol
  CC(=S)C(N)(Cl)NC(C)(C)C   ΔE 78 ± 3 kJ/mol   Ea = 379 ± 9 kJ/mol
  CCSCC(C)(C)/N=C(/N)Cl   ΔE 54 ± 3 kJ/mol   Ea = 439 ± 3 kJ/mol


Reactions of C=CNC(O)[SiH2]C
  CC=N.C[SiH2]C=O   ΔE 61 ± 2 kJ/mol   Ea = 148 ± 2 kJ/mol
  C=CN.C[SiH2]C=O   ΔE 73 ± 2 kJ/mol   Ea = 197 ± 2 kJ/mol
  C=C/N=C\[SiH2]C.O   ΔE 56 ± 2 kJ/mol   Ea = 247 ± 2 kJ/mol  (loss of water)
  C=CN/C=[SiH]/C.O   ΔE 131 ± 2 kJ/mol   Ea = 271 ± 2 kJ/mol  (loss of water)
  C/[SiH]=C\O.CC=N   ΔE 168 ± 2 kJ/mol   Ea = 276 ± 2 kJ/mol
  C/C=N/C(O)[SiH2]C   ΔE -16 ± 2 kJ/mol   Ea = 282 ± 2 kJ/mol  ([1,3] hydrogen shift)


Reactions of C=CCC(F)=C=S
  F[C@@]12C[C@@H]1CC2=S   ΔE -5 ± 2 kJ/mol   Ea = 86 ± 2 kJ/mol
  C=CCSC#CF   ΔE 100 ± 2 kJ/mol   Ea = 163 ± 2 kJ/mol  ([3,3] sigmatropic shift)
  C=C1CC(F)=C1S   ΔE -28 ± 2 kJ/mol   Ea = 235 ± 2 kJ/mol